Calculated reaction energies (gas phase, no zero-point energy; reactants and products apart; ±0.03 eV)

C[BH:2]C.FC(F)(F)O[CH2:1]Br>>C[B:2](C)[CH:1](Br)OC(F)(F)F.[H:3][H:4]
broken C1–H3, B2–H4; formed C1–B2, H3–H4
ΔE -0.12 eV

C[BH:3]C.FC(F)(F)O[CH2:1][Br:2]>>C[B:3](C)[Br:2].FC(F)(F)O[CH3:1]
broken C1–Br2, B3–H4; formed C1–H4, Br2–B3
ΔE -1.67 eV

C[BH:3]C.FC(F)(F)[O:2][CH2:1]Br>>Br[CH3:1].C[B:3](C)[O:2]C(F)(F)F
broken C1–O2, B3–H4; formed C1–H4, O2–B3
ΔE -2.34 eV

C[BH:4][CH3:3].FC(F)(F)[O:2][CH2:1]Br>>C[B:4]([CH2:1]Br)[O:2]C(F)(F)F.[CH4:3]
broken C1–O2, C3–B4, B4–H5; formed C1–B4, O2–B4, C3–H5
ΔE -2.40 eV